[1,5] shift of a group, calculated reaction energy (gas phase, electronic energies; closed-shell steps only)

reaction energy in kcal/mol
CC(=C=O)N=C=C1CCO1 | C/C1=N/C#CCCOC1=O | -27.0 ± 0.7
C#C/C=C1/SC1=N | N=C1C=C=CC1=S | 11.3 ± 2.1
O=COC1=C(N=C=S)CC1 | O=CC(=S)/N=C1/CCC1=O | 12.9 ± 0.7
CN/C=C(\N=N)ON | CN/N=C(\C=N)ON | -9.7 ± 0.6
CS(=O)CC(=N)OCC(C)(C)C | C[S+](CC(=N)[O-])OCC(C)(C)C | 30.4 ± 0.8
CCC(CC)=C(NN)C(C)=O | C=C(CC)/C(NN)=C(/C)OC | 28.1 ± 0.8